Computed reactions and barriers (electronic energies, gas phase; closed-shell steps only; ±3 kJ/mol)

C=N[C@@:1]1([OH:2])C(=O)C2=N[C@H]2[CH2:3]1>>C=N[C:1](C(=O)C1=NC1[CH3:3])=[O:2]
broken C1-C3, O2-H4; formed C3-H4
ΔE -59 kJ/mol; barrier 350 kJ/mol